Calculated start, saddle point and product (electronic energies, gas phase; from a machine-learned potential, ±2 kJ/mol)

C=N[C@]1(S)C[C@H](C)N1 → C=N[C@]1([S-])C[C@H](C)[NH2+]1 ([1,3] hydrogen shift)

Start (Å)
C -2.04 0.86 1.59
N -1.24 0.19 0.86
C 0.05 0.74 0.46
S 0.53 2.37 1.14
C 0.21 0.69 -1.07
C 1.13 -0.53 -0.85
C 0.55 -1.86 -1.28
N 1.10 -0.27 0.62
H -1.82 1.86 1.95
H -2.98 0.40 1.85
H 0.85 1.92 2.36
H -0.72 0.48 -1.60
H 0.70 1.56 -1.49
H 2.13 -0.41 -1.25
H 1.16 -2.68 -0.90
H -0.47 -1.97 -0.90
H 0.52 -1.93 -2.37
H 0.77 -1.07 1.16

Saddle point (Å), 98 kJ/mol above the start
C -2.28 1.12 1.51
N -1.53 0.31 0.89
C -0.23 0.79 0.48
S 0.55 2.22 1.28
C 0.02 0.61 -1.03
C 1.13 -0.41 -0.69
C 0.92 -1.82 -1.18
N 0.86 -0.23 0.78
H -1.96 2.13 1.77
H -3.27 0.78 1.79
H 1.40 0.82 1.36
H -0.82 0.15 -1.55
H 0.34 1.51 -1.54
H 2.14 -0.06 -0.92
H 1.64 -2.50 -0.74
H -0.09 -2.16 -0.94
H 1.04 -1.86 -2.26
H 0.55 -1.07 1.27

Product (Å), 32 kJ/mol from the start
C -2.28 1.09 1.50
N -1.44 0.32 0.94
C -0.18 0.93 0.52
S 0.41 2.43 1.20
C 0.04 0.67 -1.00
C 1.12 -0.37 -0.69
C 0.90 -1.77 -1.19
N 0.87 -0.24 0.80
H -2.06 2.14 1.69
H -3.23 0.66 1.81
H 1.63 0.13 1.36
H -0.83 0.25 -1.48
H 0.39 1.56 -1.52
H 2.13 -0.02 -0.89
H 1.63 -2.47 -0.78
H -0.11 -2.11 -0.94
H 0.99 -1.79 -2.28
H 0.44 -1.06 1.23

Bond lengths, start to saddle to product (Å; atoms in order): S4-H11 1.34, 1.64, 2.60; N8-H11 2.81, 1.32, 1.02